Computed activation energies (gas phase, no zero-point energy; relative to separate molecules; closed-shell steps only; from a machine-learned potential)

{"reactant": "CN(C)[SiH2]Cl.FB(F)F", "reactions_kcal_mol": [{"product": "CN(C)[SiH](F)Cl.FBF", "barrier": 20.6, "error": 0.6}, {"product": "CN(C)[SiH2]F.FB(F)Cl", "barrier": 21.7, "error": 0.7}]}


{"reactant": "CNC(CN=O)OC", "reactions_kcal_mol": [{"product": "CN/C=C\\N=O.CO", "barrier": 47.2, "error": 0.6, "type": "loss of methanol"}, {"product": "CN/C=C/N=O.CO", "barrier": 48.5, "error": 0.6, "type": "loss of methanol"}, {"product": "CNC(/C=N/O)OC", "barrier": 62.6, "error": 0.6, "type": "[1,3] hydrogen shift"}, {"product": "C.CNC(=O)CN=O", "barrier": 101.3, "error": 0.6, "type": "loss of methane"}]}


{"reactant": "CP(C)[SiH2]Cl.c1c[nH]cn1", "reactions_kcal_mol": [{"product": "CP(C)[Si@@H](Cl)[C@H]1C=NCN1", "barrier": 37.1, "error": 0.7, "type": "addition"}, {"product": "CP(C)[Si@@H](Cl)[C@@H]1N=CCN1", "barrier": 40.0, "error": 0.7, "type": "addition"}, {"product": "CP(C)[Si@@H](Cl)[C@H]1N=CCN1", "barrier": 42.2, "error": 0.7, "type": "addition"}, {"product": "CP(C)[SiH](Cl)n1ccnc1.[H][H]", "barrier": 55.1, "error": 0.7}, {"product": "CP(CC1N=CCN1)[SiH2]Cl", "barrier": 68.2, "error": 0.7, "type": "addition"}]}


{"reactant": "C=P.Cl[SiH2]Oc1ccccc1", "reactions_kcal_mol": [{"product": "Cl[SiH2]O[C@]12C=C[C@H](C=C1)PC2", "barrier": 20.8, "error": 0.8, "type": "[4+2] cycloaddition"}, {"product": "PC[SiH](Cl)Oc1ccccc1", "barrier": 31.7, "error": 0.8, "type": "addition"}, {"product": "C=PC1C=CC(O[SiH2]Cl)=CC1", "barrier": 46.0, "error": 0.8, "type": "addition"}]}


{"reactant": "C=C=C1[C@@H]2C(=C)[C@]12C", "reactions_kcal_mol": [{"product": "C=CC1=CC(=C)C1=C", "barrier": 44.8, "error": 0.4}, {"product": "C=C=C1C=C(C)C1=C", "barrier": 50.4, "error": 0.5}, {"product": "C#CC1(C)CC1=C=C", "barrier": 76.5, "error": 2.0}, {"product": "C=C1C[C@@]23[C@H]4[C@]2(C)[C@]143", "barrier": 79.7, "error": 2.0}]}


{"reactant": "NC1CN(N=S)C1", "reactions_kcal_mol": [{"product": "SN1NC2CN1C2", "barrier": 60.9, "error": 0.5}]}


{"reactant": "CC1=C(C)S1.S=CN1CS1", "reactions_kcal_mol": [{"product": "C[C-]1[S+]2SC(N3CS3)C12C", "barrier": 6.6, "error": 0.7, "type": "[2+2] cycloaddition"}, {"product": "CC(=S)[C@@]1(C)S[C@H]1N1CS1", "barrier": 14.4, "error": 0.7}, {"product": "C=NC=S.CC1=C(C)S1=S", "barrier": 15.5, "error": 2.1}, {"product": "C[C@@]12SCN(C=S)[C@]1(C)S2", "barrier": 24.4, "error": 2.1}]}


{"reactant": "CC(C)(O)C1(C)CO1", "reactions_kcal_mol": [{"product": "CC1(C)OC1(C)CO", "barrier": 54.3, "error": 0.3}, {"product": "CC(C=O)C(C)(C)O", "barrier": 55.1, "error": 0.3}, {"product": "C=C(CO)C(C)(C)O", "barrier": 59.1, "error": 0.3}, {"product": "CC1(O)COC1(C)C", "barrier": 72.0, "error": 0.3}, {"product": "C=CC(C)(C)O.C=O", "barrier": 89.1, "error": 0.4, "type": "loss of formaldehyde"}, {"product": "C.CC(=O)C1(C)CO1", "barrier": 90.2, "error": 0.3, "type": "loss of methane"}, {"product": "CC(C)=O.CC1CO1", "barrier": 91.3, "error": 0.3, "type": "loss of acetone"}]}